Calculated reaction energies (electronic energies, gas phase; products apart; closed-shell steps only; from a machine-learned potential, ±0.02 eV)

# CCC1(C)O[NH2+][BH-]1C
→ CBN.CCC(C)=O: energy change -2.56 eV
→ CCC(C)[B-]1(C)[NH2+]O1: energy change -1.23 eV
→ C/C=C(/C)[BH-](C)[NH2+]O: energy change -0.02 eV
→ CBNOC(C)CC: energy change -0.94 eV

* * *

# C/C=C1\[C@@H](C)CC[C@]1(C)N
→ C/C=C/C(C)CCC(C)=N: energy change +0.47 eV
→ C=CC(C)/C(=C\C)[C-](C)[NH3+]: energy change +3.37 eV